Isomers, calculated energies in kcal/mol (gas phase, no zero-point energy; best shapes found; ±0.7 kcal/mol)

C=NCC(C)(O)C=C=CN < CC(=O)CN(C)CC#CN ≈ CC(=O)C(C#CN)N(C)C < C=C(O)CN(C)C=C=CN < CNCC(C)(O)C=C=C=N < CN1C[C@](C)(O)[C@H]1C#CN
0.0, 2.5, 2.5, 4.2, 8.5, 11.8